Isomers, calculated energies in kJ/mol (gas phase, no zero-point energy; best shapes found; ±2 kJ/mol)

O=CC12CN1CCP2  0
OC#CC/N=C/CP  151
O=C=C1CN1CCP  162

C/C(C=N)=C/C(=O)Br  0
CC1=CNC1C(=O)Br  79
C=C=CN/C=C(/O)Br  187
C[C@]12C=N[C@H]1[C@]2(O)Br  220

CC(C)C1(C)C/C1=C/C(=O)F  0
CC(C)C(C)(C)C#CC(=O)F  11
CC(C)C(C)(C)C1=C(F)C1=O  117
CC(C)C1(C)CC1=C=C(O)F  178

CC(C)CN=C=S  0
CC1(C)CNC1=S  36
CC1(C)CN=C1S  95
C=NC(S)=C(C)C  100
CC1(C)[CH-][NH+]=C1S  268